Isomers, calculated energies in eV (electronic energies, gas phase; best shapes found; machine-learned potential, ±0.03 eV)

isomer,energy
C=C=C(C)C1=CCCN1,0.00
CC1=C(C)C2CCN=C12,0.09
C=C1C(C)=C2NCCC12,0.28
C=C1[C@]2(C)[C@@H]3CCN[C@@]132,1.19
CC1=C(C)C2CC=[NH+][C-]12,1.57
CC1=C(C)C2=C1CCN2,1.66

isomer,energy
CC1=CCC(Br)C1,0.00
C=C(C)/C=C/CBr,0.64
C=C(C)/C=C\CBr,0.80
CC1=CC(CBr)C1,1.03